Loss of propene: 6 computed examples (electronic energies, gas phase; products apart; closed-shell steps only; ±0.5 kcal/mol)

(reaction energy, barrier; kcal/mol)
C=CCN1C=CC=CC1 | C=CC.c1ccncc1 | -16.3 | 34.6
CC(C[SiH3])OCC#C[SiH3] | C=CC.[SiH3]C#CCO[SiH3] | -2.4 | 37.0
CC(C)OC1=CCC1 | C=CC.O=C1CCC1 | +5.6 | 46.7
CC([SiH3])CS | C=CC.[SiH3]S | +4.6 | 54.9
CC(C)N1C=CC=CC1 | C1=CCN=CC1.C=CC | +20.9 | 59.8
CC(C)OC1=CCC1 | C=CC.OC1=CCC1 | +20.1 | 67.7